Ring closure (ring of 6), calculated barrier and reaction energy (gas phase, no zero-point energy; closed-shell steps only; machine-learned potential, ±0.03 eV)

(barrier, reaction energy; eV)
- C/C=N/C(=C=C=C=S)C(C)N → C[C@@H]1N=C([C@@H](C)N)C#CC1=S: 1.44, 0.48
- C=C(C)/C(CN)=C(/C)C#CO → CC1=C=C(O)CC(C)=C1CN: 1.27, -0.43
- C=C/N=N\C#CCl → ClC1=C=NN=CC1: 1.49, -0.56
- N#C[CH-]Cc1ccccc1 → N#CC1C[C-]2C=CC1C=C2: 3.01, 2.31